Computed reactant, transition state and product (gas phase, no zero-point energy; from a machine-learned potential, ±3 kJ/mol)

CN/C=C(\Cl)NC → CNC=C=[NH+]C.[Cl-] (dissociation)

Reactant (Å):
C -1.201 1.141 -2.365
N -1.028 1.283 -0.931
C 0.064 0.665 -0.362
C 0.145 0.165 0.876
Cl -1.311 0.206 1.889
N 1.315 -0.361 1.425
C 1.234 -1.762 1.823
H -1.999 1.801 -2.696
H -1.438 0.119 -2.674
H -0.285 1.446 -2.867
H -1.873 1.154 -0.396
H 0.963 0.630 -0.965
H 1.651 0.210 2.187
H 2.200 -2.072 2.218
H 1.010 -2.362 0.943
H 0.465 -1.950 2.578

Transition state (Å), 122 kJ/mol above it:
C -1.360 1.244 -2.297
N -0.556 0.524 -1.334
C -0.602 0.731 -0.044
C -0.169 -0.157 0.930
Cl 1.155 -1.822 -1.126
N 0.930 -0.264 1.567
C 1.195 -1.358 2.492
H -0.718 1.707 -3.043
H -1.939 2.016 -1.793
H -2.043 0.560 -2.798
H 0.022 -0.317 -1.599
H -1.190 1.570 0.320
H 1.753 0.228 1.234
H 1.696 -2.147 1.933
H 0.245 -1.720 2.868
H 1.822 -1.007 3.307

Product (Å), at +102 kJ/mol:
C -1.291 1.204 -2.232
N -0.606 0.517 -1.162
C -0.714 0.833 0.104
C -0.377 -0.040 1.152
Cl 2.204 -0.539 -1.134
N 0.774 -0.524 1.416
C 0.996 -1.576 2.393
H -0.564 1.502 -2.983
H -1.790 2.086 -1.838
H -2.032 0.554 -2.694
H 0.171 -0.135 -1.390
H -1.273 1.726 0.359
H 1.565 -0.325 0.750
H 1.449 -2.424 1.883
H 0.045 -1.853 2.835
H 1.680 -1.218 3.159

Changing bonds at start, saddle and product (Å; atoms numbered as listed): C4–Cl5 1.77, 2.96, 3.48


O=NC(=O)C1(N=O)CN1 → O=NC(=O)C1=NOCN1 ([1,3] shift of a group)

Reactant (Å):
O 0.088 0.149 2.715
N 1.190 0.244 2.224
C 1.189 -0.358 0.848
O 1.926 -1.275 0.653
C 0.213 0.207 -0.127
N -0.154 1.604 0.135
O -0.639 2.155 -0.823
C -0.881 -0.663 -0.673
N 0.254 -0.285 -1.487
H -1.830 -0.166 -0.829
H -0.900 -1.693 -0.351
H -0.014 0.500 -2.082

Transition state (Å), 108 kJ/mol above it:
O 0.424 0.301 2.923
N 1.426 0.363 2.251
C 1.221 -0.326 0.938
O 1.798 -1.367 0.766
C 0.317 0.309 -0.001
N -0.232 1.519 0.272
O -1.116 1.960 -0.463
C -0.983 -0.720 -1.092
N 0.244 -0.236 -1.358
H -1.877 -0.316 -1.548
H -1.032 -1.575 -0.434
H 0.253 0.503 -2.053

Product (Å), at -153 kJ/mol:
O 1.484 0.419 2.889
N 2.044 0.791 1.886
C 1.634 -0.043 0.715
O 2.459 -0.723 0.172
C 0.242 0.073 0.269
N -0.572 0.937 0.763
O -1.765 0.781 0.046
C -1.489 -0.016 -1.116
N -0.284 -0.730 -0.723
H -1.334 0.637 -1.983
H -2.335 -0.679 -1.275
H 0.359 -1.030 -1.440

Changing bonds at start, saddle and product (Å; atoms numbered as listed): C5–C8 1.50, 1.98, 2.22; O7–C8 2.83, 2.76, 1.44


N/C(O)=C(/F)OP(=[NH2+])=C[O-] → N/P=C/OC(N)(O)C(=O)F ([3,3] sigmatropic shift)

Reactant (Å):
N 0.202 -0.208 2.342
C 1.087 0.208 1.340
O 2.407 -0.019 1.592
C 0.733 0.770 0.185
F 1.644 1.019 -0.772
O -0.498 1.266 -0.101
P -1.460 0.678 -1.313
N -0.535 0.368 -2.667
C -1.617 -1.092 -0.769
O -1.618 -1.449 0.387
H 0.120 0.467 3.089
H -0.706 -0.440 1.965
H 2.425 -0.729 2.240
H 0.338 -0.133 -2.594
H -0.470 1.127 -3.324
H -1.820 -1.813 -1.584

Transition state (Å), 121 kJ/mol above it:
N 0.026 0.371 2.459
C 0.902 -0.011 1.488
O 1.857 -0.877 1.832
C 1.079 0.775 0.301
F 1.995 0.272 -0.540
O 0.347 1.667 -0.048
P -1.714 0.308 -1.335
N -1.555 0.263 -3.001
C -0.655 -0.959 -0.854
O -0.417 -1.134 0.395
H 0.441 0.540 3.362
H -0.628 1.077 2.163
H 1.453 -1.553 2.388
H -0.737 -0.107 -3.454
H -2.052 0.943 -3.547
H -0.104 -1.555 -1.595

Product (Å), at +5 kJ/mol:
N 0.214 0.211 2.615
C 0.517 0.011 1.237
O 1.469 -0.981 1.087
C 1.072 1.272 0.536
F 1.823 0.991 -0.533
O 0.862 2.386 0.868
P -1.863 0.119 -1.673
N -1.572 -0.587 -3.176
C -0.679 -0.557 -0.715
O -0.721 -0.311 0.649
H 0.996 0.644 3.086
H -0.589 0.819 2.703
H 1.227 -1.665 1.722
H -0.686 -1.020 -3.381
H -1.951 -0.091 -3.964
H 0.116 -1.219 -1.045

Changing bonds at start, saddle and product (Å; atoms numbered as listed): O6–P7 1.66, 2.78, 4.36; C2–O10 3.31, 2.05, 1.41